Computed reactant, transition state and product (electronic energies, gas phase; ±0.6 kcal/mol)

C=N/C(S)=N\C(C)=C\C → C=NC(=S)N/C(C)=C/C ([1,3] hydrogen shift)

Start (Å)
C -2.136 -0.481 1.226
N -1.881 -1.204 0.213
C -1.674 -0.552 -1.016
S -3.080 -0.684 -2.070
N -0.596 -0.001 -1.397
C 0.513 0.035 -0.505
C 1.339 -1.213 -0.544
C 0.768 1.145 0.196
C 1.931 1.380 1.109
H -2.247 0.601 1.171
H -2.254 -0.963 2.190
H -2.477 -0.052 -3.083
H 0.742 -2.064 -0.208
H 2.227 -1.140 0.074
H 1.642 -1.415 -1.572
H 0.081 1.973 0.062
H 2.607 2.130 0.694
H 1.591 1.758 2.074
H 2.506 0.476 1.292

Saddle point (Å), 26.1 kcal/mol above the start
C -2.825 -1.541 1.045
N -1.787 -1.549 0.309
C -1.736 -0.630 -0.736
S -2.968 -0.328 -1.911
N -0.728 0.156 -0.992
C 0.526 0.228 -0.338
C 1.173 -1.069 0.049
C 1.060 1.450 -0.202
C 2.382 1.794 0.404
H -3.655 -0.852 0.885
H -2.881 -2.249 1.862
H -1.601 0.561 -2.009
H 0.658 -1.538 0.883
H 2.214 -0.921 0.317
H 1.126 -1.765 -0.788
H 0.463 2.279 -0.564
H 2.956 2.429 -0.270
H 2.245 2.356 1.329
H 2.981 0.918 0.635

Product (Å), -11.0 kcal/mol from the start
C -2.718 -1.516 0.936
N -1.736 -1.477 0.130
C -1.826 -0.590 -0.956
S -3.146 -0.482 -1.945
N -0.716 0.148 -1.149
C 0.475 0.213 -0.365
C 1.122 -1.085 0.018
C 0.975 1.434 -0.132
C 2.255 1.756 0.568
H -3.595 -0.881 0.818
H -2.678 -2.219 1.760
H -0.819 0.835 -1.879
H 0.700 -1.493 0.933
H 2.190 -0.946 0.154
H 0.962 -1.823 -0.765
H 0.396 2.281 -0.482
H 2.909 2.345 -0.076
H 2.057 2.358 1.455
H 2.796 0.869 0.884

Bond lengths, start to saddle to product (Å; atoms in order): S4-H12 1.34, 1.63, 2.67; N5-H12 2.53, 1.40, 1.01


C=C(F)C(C)/N=C/CC → C/C=C(\C)F.CCC#N

Start (Å)
C 1.265 -2.693 0.564
C 1.331 -1.607 -0.194
F 2.504 -0.939 -0.270
C 0.268 -0.953 -1.022
C -0.993 -1.794 -1.137
N -0.120 0.391 -0.583
C 0.204 0.787 0.577
C -0.193 2.136 1.090
C -1.015 2.963 0.117
H 0.341 -3.241 0.641
H 2.134 -3.043 1.098
H 0.694 -0.823 -2.020
H -1.442 -1.943 -0.154
H -0.779 -2.765 -1.579
H -1.712 -1.269 -1.760
H 0.790 0.171 1.265
H -0.737 1.989 2.027
H 0.725 2.663 1.368
H -0.480 3.100 -0.820
H -1.953 2.466 -0.116
H -1.234 3.941 0.542

Saddle point (Å), 44.8 kcal/mol above the start
C -1.385 1.407 -0.963
C -0.098 1.909 -1.165
F 0.337 1.857 -2.453
C 0.891 1.854 -0.204
C 0.639 2.185 1.236
N 1.044 -0.144 0.011
C 0.002 -0.718 -0.210
C -0.474 -2.130 -0.094
C 0.549 -3.057 0.545
H -2.038 1.341 -1.823
H -1.872 1.644 -0.027
H 1.897 2.022 -0.561
H 1.362 1.665 1.861
H 0.747 3.257 1.404
H -0.357 1.888 1.554
H -0.967 0.113 -0.678
H -0.736 -2.466 -1.098
H -1.406 -2.122 0.472
H 0.161 -4.073 0.597
H 1.471 -3.066 -0.032
H 0.790 -2.725 1.552

Product (Å), -5.6 kcal/mol from the start
C -1.014 1.366 -1.231
C 0.168 2.071 -1.785
F 0.126 2.109 -3.144
C 1.200 2.644 -1.178
C 1.414 2.722 0.300
N -0.147 -0.313 1.895
C -0.488 -1.305 1.410
C -0.912 -2.567 0.801
C -0.007 -3.731 1.202
H -1.927 1.904 -1.491
H -0.949 1.272 -0.152
H 1.940 3.103 -1.821
H 2.402 2.347 0.563
H 1.361 3.757 0.639
H 0.684 2.142 0.860
H -1.082 0.370 -1.670
H -0.915 -2.431 -0.280
H -1.940 -2.755 1.106
H -0.377 -4.650 0.756
H 1.012 -3.565 0.860
H 0.008 -3.851 2.282

Changing bonds at start, saddle and product (Å; atoms numbered as listed): C4-N6 1.47, 2.02, 4.47; C7-H16 1.09, 1.36, 3.56; C1-H16 2.99, 1.39, 1.09